Ring opening, calculated reaction energy and barrier (gas phase, electronic energies)

(reaction energy, barrier; kJ/mol)
S=NC#CC1CN1 → C=[NH+]C=C=C=N[S-]: +1 ± 9, 121 ± 9
C[C@@]1(N)OCC[C@@H]2CC=C21 → C=CC1=CCCOC1(C)N: -50 ± 3, 131 ± 3
O=C(Br)[C@@]12C=C1[C@@H]2Cl → O=C(Br)C1=CC/1=C\Cl: -79 ± 2, 127 ± 3
N=C1C=C(C2CC2)S1 → N=C=CC(=S)C1CC1: +5 ± 2, 80 ± 2
O=C1COOC1=C=S → O=C(C#[S+])C(=O)C[O-]: +12 ± 9, 34 ± 9
C#C[C@@H]1C(C)=C[C@@H]1Br → C#C/C=C(C)\C=C\Br: -47 ± 2, 136 ± 2
CC1=NC(N)=NCC1 → C=N/C(N)=N\C(=C)C: +114 ± 2, 178 ± 2
CN1C[C@@H]1[C@H](F)CF → C=[N+](C)[CH-]C(F)CF: +78 ± 2, 189 ± 2
N/N=C1\C2=CC21 → NN=C=C1C=C1: -21 ± 2, 155 ± 2
CC(=S)[C@@]12CO[C@@H]1C(F)=N2 → CC(=S)C1=NC(F)=COC1: -125 ± 3, 84 ± 9